Calculated start, saddle point and product (electronic energies, gas phase; machine-learned potential, ±0.03 eV)

C[C@@H](O)[C@@]1(CN)N=NC(=O)N1 → C=N.CC(O)c1nnc(O)[nH]1

Reactant (Å):
C -0.77 2.03 0.93
C -0.25 0.63 1.19
O -1.24 -0.22 1.75
C 0.22 -0.11 -0.07
C -0.84 -0.15 -1.19
N -0.45 -0.87 -2.39
N 1.42 0.58 -0.61
N 2.42 -0.16 -0.59
C 2.07 -1.47 0.02
O 2.86 -2.34 0.23
N 0.73 -1.40 0.25
H -0.99 2.52 1.88
H -1.70 2.00 0.35
H -0.04 2.62 0.40
H 0.62 0.68 1.86
H -1.56 0.17 2.56
H -1.73 -0.61 -0.78
H -1.08 0.87 -1.47
H 0.34 -0.42 -2.84
H -0.17 -1.82 -2.17
H 0.26 -2.04 0.87

Transition state (Å), 1.40 eV above it:
C -0.93 2.01 1.35
C -0.33 0.65 1.67
O -1.34 -0.37 1.77
C 0.61 0.19 0.61
C -0.66 -0.15 -2.14
N -0.15 -1.32 -2.16
N 1.06 0.91 -0.39
N 1.93 0.13 -1.13
C 1.94 -1.11 -0.59
O 2.40 -2.17 -1.07
N 1.15 -1.05 0.57
H -1.59 2.32 2.16
H -1.50 1.96 0.43
H -0.14 2.75 1.23
H 0.21 0.70 2.62
H -1.88 -0.17 2.53
H -1.70 -0.03 -1.88
H -0.03 0.69 -2.40
H 0.85 -1.47 -2.31
H -0.69 -2.12 -1.86
H 0.92 -1.83 1.16

Product (Å), at 0.04 eV:
C -0.99 2.23 2.40
C -0.12 0.99 2.44
O -0.69 -0.06 3.23
C 0.05 0.40 1.08
C 0.50 -0.67 -4.14
N 0.68 -1.85 -3.71
N 0.07 1.05 -0.05
N 0.31 0.12 -1.06
C 0.41 -1.05 -0.47
O 0.61 -2.23 -1.03
N 0.27 -0.93 0.87
H -1.08 2.66 3.40
H -1.98 1.97 2.04
H -0.55 2.96 1.73
H 0.86 1.24 2.84
H -0.78 0.27 4.13
H 0.48 -0.43 -5.21
H 0.37 0.13 -3.42
H 0.66 -2.12 -2.02
H 0.80 -2.53 -4.46
H 0.23 -1.66 1.56

Bond lengths, start to saddle to product (Å; atoms in order): C4–C5 1.54, 3.04, 5.35; N6–H19 1.01, 1.03, 1.71; O10–H19 4.41, 2.10, 1.00


C[C@H]1CC=CB1[C@H](C)NO → CC1CC=CB1O.CC=N

Reactant (Å):
C -1.08 -1.01 1.83
C -0.80 0.34 1.18
C -0.03 1.33 2.08
C 1.03 1.93 1.22
C 1.11 1.42 -0.03
B 0.03 0.33 -0.17
C -0.19 -0.66 -1.37
C 0.70 -1.89 -1.19
N 0.20 -0.02 -2.63
O -0.70 1.09 -2.83
H -1.68 -0.91 2.74
H -0.15 -1.51 2.11
H -1.62 -1.67 1.15
H -1.76 0.79 0.91
H 0.43 0.81 2.93
H -0.68 2.10 2.52
H 1.67 2.72 1.60
H 1.85 1.76 -0.74
H -1.24 -0.98 -1.42
H 1.75 -1.60 -1.11
H 0.60 -2.57 -2.04
H 0.42 -2.44 -0.29
H -0.05 -0.64 -3.39
H -0.09 1.83 -2.91

Transition state (Å), 0.82 eV above it:
C -1.66 -0.79 1.29
C -1.07 0.53 0.79
C -0.24 1.23 1.89
C 1.08 1.60 1.26
C 1.23 1.19 -0.02
B -0.09 0.47 -0.49
C 0.13 -1.06 -1.28
C 1.52 -1.63 -1.08
N -0.07 -0.41 -2.48
O -0.73 1.17 -1.79
H -2.26 -0.65 2.19
H -0.86 -1.50 1.54
H -2.30 -1.26 0.54
H -1.90 1.19 0.51
H -0.07 0.57 2.75
H -0.74 2.12 2.29
H 1.83 2.14 1.82
H 2.14 1.39 -0.56
H -0.68 -1.73 -0.98
H 2.27 -0.94 -1.47
H 1.63 -2.58 -1.60
H 1.71 -1.78 -0.02
H -1.01 -0.55 -2.84
H -0.11 1.83 -2.11

Product (Å), at -2.87 eV:
C -2.90 0.97 1.37
C -1.45 1.36 1.08
C -0.58 1.45 2.35
C 0.57 0.50 2.15
C 0.58 -0.16 0.98
B -0.68 0.30 0.18
C 1.76 -1.82 -2.73
C 2.62 -0.74 -2.17
N 0.52 -1.90 -2.46
O -1.13 -0.09 -1.03
H -3.40 1.72 1.99
H -2.95 0.02 1.90
H -3.47 0.87 0.44
H -1.45 2.32 0.56
H -1.15 1.19 3.25
H -0.20 2.47 2.52
H 1.32 0.38 2.93
H 1.35 -0.88 0.74
H 2.25 -2.55 -3.38
H 2.03 -0.03 -1.60
H 3.14 -0.21 -2.98
H 3.39 -1.17 -1.53
H 0.09 -2.70 -2.92
H -0.55 -0.73 -1.49

Changing bonds at start, saddle and product (Å; atoms numbered as listed): B6–C7 1.57, 1.74, 4.35; N9–O10 1.44, 1.84, 2.83; B6–O10 2.86, 1.61, 1.35


CCCOCNO → C=NO.CCCO

Reactant (Å):
C 1.96 1.71 -0.65
C 1.04 0.62 -0.10
C -0.39 1.12 -0.01
O -1.29 0.23 0.63
C -1.58 -0.94 -0.11
N -0.83 -2.11 0.23
O -1.12 -2.46 1.59
H 1.93 2.59 -0.01
H 1.65 2.01 -1.65
H 2.99 1.37 -0.71
H 1.37 0.31 0.89
H 1.10 -0.25 -0.76
H -0.76 1.36 -1.01
H -0.42 2.03 0.58
H -2.63 -1.17 0.06
H -1.42 -0.76 -1.18
H 0.16 -1.88 0.26
H -1.42 -3.36 1.51

Transition state (Å), 2.42 eV above it:
C 1.99 1.74 -0.93
C 1.20 0.62 -0.25
C -0.16 1.10 0.20
O -0.93 0.07 0.82
C -1.63 -1.18 -0.18
N -0.96 -2.17 0.44
O -1.83 -2.67 1.50
H 2.12 2.58 -0.26
H 1.47 2.10 -1.82
H 2.97 1.40 -1.23
H 1.75 0.24 0.61
H 1.09 -0.22 -0.94
H -0.74 1.49 -0.64
H -0.05 1.92 0.92
H -2.70 -1.07 -0.03
H -1.23 -0.87 -1.14
H -0.44 -1.03 0.99
H -1.60 -3.60 1.51

Product (Å), at -0.01 eV:
C 2.00 1.42 -0.40
C 1.18 0.52 0.52
C -0.22 1.07 0.73
O -1.00 0.28 1.61
C -1.92 -1.20 -1.38
N -1.09 -2.11 -1.07
O -1.15 -2.37 0.31
H 2.12 2.41 0.03
H 1.53 1.53 -1.37
H 3.00 1.01 -0.56
H 1.67 0.42 1.49
H 1.10 -0.48 0.09
H -0.72 1.19 -0.24
H -0.17 2.06 1.19
H -2.57 -0.72 -0.65
H -1.96 -0.92 -2.43
H -0.99 -0.62 1.28
H -0.50 -3.07 0.42

Changing bonds at start, saddle and product (Å; atoms numbered as listed): O4–C5 1.41, 1.75, 3.46; N6–H17 1.01, 1.37, 2.79; O4–H17 2.58, 1.22, 0.96